Calculated reactions (gas phase, electronic energies; relative to separate molecules; closed-shell steps only; machine-learned potential)

# C/C=C1\CC1CN(C)N

| product | barrier (eV) | kind |
|---|---|---|
| C=C/C(C)=C\CN(C)N | 2.63 ± 0.09 |  |
| C=NCC1C/C1=C\C.N | 3.20 ± 0.03 | loss of ammonia |
| C/C=C1\CC1/C=N/C.N | 3.20 ± 0.03 | loss of ammonia |
| C/C=C1\CC1/C=N\C.N | 3.23 ± 0.03 | loss of ammonia |
| CC#CCCCN(C)N | 3.51 ± 0.09 |  |

* * *

# N/N=C1\N=NO1.NC/C(F)=C\Cl

| product | barrier (eV) | kind |
|---|---|---|
| N=N[C-]1[NH+]=NO1.NC/C(F)=C\Cl | 1.05 ± 0.04 | hydrogen shift, carried by another molecule |

* * *

# CBC(C)(F)/C(C)=N/C

| product | barrier (eV) | kind |
|---|---|---|
| BC.C=C(F)/C(C)=N/C | 1.41 ± 0.03 |  |
| C=C(BC)/C(C)=N/C.F | 2.35 ± 0.03 | loss of hydrogen fluoride |
| C/N=C(\C)C(C)B(C)F | 3.22 ± 0.03 |  |

* * *

# CN/C(N)=C(\C)NS

| product | barrier (eV) | kind |
|---|---|---|
| CNC(=N)C(C)=N.S | 0.68 ± 0.02 | loss of hydrogen sulfide |
| C[NH2+]/C([NH-])=C(\C)NS | 2.09 ± 0.02 | [1,3] hydrogen shift |

* * *

# C=C(CN)OC(=C=NC)C#N

| product | barrier (eV) | kind |
|---|---|---|
| C/N=C1\CC(CN)=[O+][C-]1C#N | 1.18 ± 0.03 | ring closure (ring of 5) |
| CN=C=C=C=NCC(=O)CN | 2.11 ± 0.03 | [3,3] sigmatropic shift |

* * *

# C=C1C[C@H](NC)CC[C@@]1(O)Cl

| product | barrier (eV) | kind |
|---|---|---|
| C=C1CC(NC)CCC1=O.Cl | 1.27 ± 0.03 | loss of hydrogen chloride |
| C=C1CC(NC)CC=C1O.Cl | 1.80 ± 0.03 | loss of hydrogen chloride |
| C=C(C)C(O)(Cl)CC/C=N/C | 4.33 ± 0.03 |  |
| C#C[C@](O)(Cl)CC[C@H](C)NC | 5.18 ± 0.03 |  |

* * *

# CC(F)/C=C/N.O=Cn1o[nH][nH]o1

| product | barrier (eV) | kind |
|---|---|---|
| C[C@H](F)[C@@H](C=N)[C@H](O)n1o[nH][nH]o1 | 1.03 ± 0.04 | addition |

* * *

# C=C1[C@H](C)N=N[C@]1(N)OC

| product | barrier (eV) | kind |
|---|---|---|
| C=C1C(N)=NNC1C.C=O | 1.97 ± 0.03 | loss of formaldehyde |
| C=C(C(=N)OC)C(C)N=N | 2.38 ± 0.03 |  |